Calculated start, saddle point and product (gas phase, electronic energies; ±0.6 kcal/mol)

C=C(C=S)C(=O)/N=C\S → C=C(C=S)/C(O)=N/C=S ([1,5] hydrogen shift)

14
reactant, positions in Å
C -1.8 -0.3 1.0
C -1.0 0.5 0.3
C -1.4 1.9 -0.1
S -2.8 2.6 0.3
C 0.3 0.1 -0.2
O 1.0 0.8 -0.8
N 0.7 -1.2 0.2
C 1.8 -1.8 -0.1
S 3.2 -1.3 -1.0
H -1.5 -1.3 1.3
H -2.8 0.1 1.4
H -0.7 2.4 -0.7
H 1.9 -2.8 0.3
H 2.7 -0.0 -1.3

14
transition state, 3.8 kcal/mol above the reactant
C -1.8 -0.2 1.0
C -1.0 0.5 0.3
C -1.3 1.9 -0.1
S -2.6 2.7 0.2
C 0.4 -0.0 -0.1
O 1.1 0.7 -0.8
N 0.7 -1.3 0.3
C 1.8 -1.8 -0.1
S 3.1 -1.2 -1.0
H -1.5 -1.2 1.3
H -2.7 0.2 1.3
H -0.5 2.4 -0.8
H 2.0 -2.8 0.3
H 2.2 0.1 -1.1

14
product, -0.7 kcal/mol relative to the reactant
C -1.8 -0.3 1.0
C -0.9 0.5 0.3
C -1.3 1.9 -0.1
S -2.6 2.7 0.2
C 0.4 -0.1 -0.1
O 1.1 0.8 -0.8
N 0.7 -1.3 0.2
C 1.9 -1.9 -0.1
S 3.1 -1.3 -1.0
H -1.5 -1.3 1.3
H -2.7 0.1 1.3
H -0.5 2.3 -0.8
H 2.0 -2.9 0.3
H 2.0 0.3 -1.1

Changing bonds at start, saddle and product (Å; atoms numbered as listed): S9–H14 1.34, 1.52, 1.95; O6–H14 1.88, 1.29, 1.00


C=N[C@@H](/N=C/C)[C@@H](C)[SiH2]N → C#N.CC/N=C/C(C)[SiH2]N (loss of hydrogen cyanide)

25
reactant, positions in Å
C -0.1 -0.1 2.5
N -0.3 -0.7 1.4
C -0.4 -0.1 0.2
N -0.3 1.4 0.3
C -1.2 2.1 -0.3
C -1.1 3.6 -0.3
C 0.7 -0.6 -0.7
C 2.1 -0.2 -0.4
Si 0.6 -2.5 -0.7
N -1.1 -3.0 -0.6
H 0.0 1.0 2.5
H -0.0 -0.6 3.4
H -1.4 -0.3 -0.3
H -2.0 1.6 -0.9
H -2.0 4.0 0.1
H -0.3 3.9 0.3
H -1.0 4.0 -1.3
H 0.5 -0.3 -1.8
H 2.8 -0.7 -1.0
H 2.3 -0.5 0.7
H 2.2 0.9 -0.5
H 1.5 -3.0 0.4
H 1.1 -3.1 -2.0
H -1.5 -2.9 0.3
H -1.3 -3.9 -1.0

25
transition state, 42.4 kcal/mol above the reactant
C -0.9 -0.0 2.1
N -0.4 -0.8 1.3
C -0.2 0.1 -0.5
N -0.1 1.4 -0.2
C -1.1 1.9 0.4
C -1.0 3.4 0.8
C 0.8 -0.7 -1.2
C 2.2 -0.1 -0.9
Si 0.8 -2.5 -0.8
N -0.9 -3.1 -0.6
H -1.1 1.2 1.6
H -1.2 -0.1 3.1
H -1.3 -0.3 -0.7
H -2.1 1.6 0.1
H -1.7 3.6 1.6
H 0.0 3.6 1.2
H -1.1 4.0 -0.0
H 0.7 -0.6 -2.3
H 3.0 -0.7 -1.4
H 2.4 -0.2 0.2
H 2.3 0.9 -1.2
H 1.6 -2.8 0.4
H 1.3 -3.3 -1.9
H -1.4 -2.9 0.2
H -1.1 -4.0 -1.0

25
product, -0.5 kcal/mol relative to the reactant
C -0.3 -1.1 2.5
N -1.1 -1.9 2.5
C -0.3 0.3 -0.6
N -0.1 1.1 0.3
C -1.3 1.7 0.8
C -1.2 3.2 0.7
C 0.8 -0.4 -1.3
C 2.2 0.1 -1.0
Si 0.8 -2.3 -0.8
N -0.8 -2.9 -0.7
H -1.4 1.5 1.9
H 0.4 -0.3 2.4
H -1.3 0.1 -1.1
H -2.2 1.4 0.3
H -2.1 3.7 1.1
H -0.3 3.6 1.2
H -1.1 3.5 -0.4
H 0.6 -0.4 -2.4
H 3.0 -0.4 -1.5
H 2.4 0.1 0.1
H 2.3 1.2 -1.3
H 1.6 -2.4 0.5
H 1.5 -3.0 -1.9
H -1.3 -2.8 0.2
H -1.0 -3.8 -1.2

Changing bonds at start, saddle and product (Å; atoms numbered as listed): C1–H11 1.09, 1.32, 2.89; N2–C3 1.46, 2.05, 3.92; C5–H11 3.26, 1.39, 1.09


CC(C)(OCO)SC#N → CC(C)(N=C=S)OCO ([1,3] shift of a group)

18
reactant, positions in Å
C -1.2 -0.5 -0.4
C -0.1 0.3 0.2
C -0.6 1.3 1.3
O 0.9 -0.5 0.8
C 1.3 -1.6 0.1
O 2.5 -2.0 0.7
S 0.8 1.3 -1.1
C -0.5 2.0 -1.9
N -1.4 2.5 -2.4
H -2.0 0.2 -0.8
H -1.7 -1.1 0.4
H -0.9 -1.1 -1.2
H 0.2 1.8 1.7
H -1.2 0.7 2.0
H -1.3 2.0 0.8
H 0.6 -2.4 0.2
H 1.5 -1.4 -0.9
H 3.2 -1.4 0.6

18
transition state, 24.9 kcal/mol above the reactant
C -1.3 -0.5 -0.4
C -0.4 0.1 0.6
C -0.8 1.4 1.2
O 0.6 -0.5 1.1
C 1.2 -1.6 0.4
O 2.5 -1.7 0.8
S 1.5 0.9 -1.8
C 0.1 1.8 -1.9
N -0.9 2.3 -1.9
H -2.1 0.1 -0.7
H -1.6 -1.5 -0.0
H -0.7 -0.7 -1.3
H -0.1 1.7 1.9
H -1.8 1.3 1.6
H -0.9 2.1 0.3
H 0.7 -2.5 0.8
H 1.1 -1.4 -0.7
H 3.0 -1.1 0.4

18
product, -8.0 kcal/mol relative to the reactant
C -1.5 -0.1 -0.8
C -0.5 0.4 0.2
C -1.0 1.5 1.1
O 0.1 -0.5 1.0
C 0.8 -1.6 0.5
O 2.2 -1.5 0.8
S 3.0 0.7 -1.9
C 1.6 0.9 -1.2
N 0.6 1.0 -0.6
H -1.9 0.7 -1.4
H -2.3 -0.6 -0.2
H -1.1 -0.9 -1.4
H -0.3 1.9 1.7
H -1.8 1.1 1.7
H -1.5 2.3 0.5
H 0.5 -2.5 0.9
H 0.7 -1.6 -0.6
H 2.6 -0.9 0.2

Bond lengths, start to saddle to product (Å; atoms in order): C2–S7 1.89, 3.15, 4.07; C2–N9 3.67, 3.40, 1.46